Computed barriers for different R in [R]C1=CC(=O)OC1=O with 1,3-butadiene ([4+2] cycloaddition) (gas phase, no zero-point energy; relative to separate molecules; lowest routes found; from a machine-learned potential)

R = ethynyl: C#CC1=CC(=O)OC1=O.C=CC=C → C#C[C@]12CC=CC[C@H]1C(=O)OC2=O

| R | barrier (eV) | reaction energy (eV) |
|---|---|---|
| methylsulfinyl | 0.58 ± 0.04 | -1.93 ± 0.04 |
| propynyl | 0.62 ± 0.02 | -1.66 ± 0.02 |
| trifluoromethoxy | 0.82 ± 0.05 | -1.77 ± 0.05 |
| cyano | 0.42 ± 0.04 | -1.90 ± 0.04 |
| methyl | 0.79 ± 0.02 | -1.70 ± 0.02 |
| difluoromethyl | 0.64 ± 0.04 | -1.95 ± 0.04 |
| ethynyl | 0.69 ± 0.02 | -1.68 ± 0.02 |